Isomers by computed energy, kcal/mol (electronic energies, gas phase; best shapes found; from a machine-learned potential, ±0.5 kcal/mol)

| isomer | energy |
|---|---|
| C=C/N=C/Cl | 0 |
| C=NC(=C)Cl | 1 |
| C=C=NCCl | 8 |
| ClCC1=NC1 | 21 |
| CC#[N+][CH-]Cl | 31 |

---

| isomer | energy |
|---|---|
| CSC#CSC(C)=S | 0 |
| C=C(S)SC#CSC | 9 |
| C=C1S[C]C(SC)S1 | 15 |